Easiest reactions found, calculated (gas phase, electronic energies; products apart)

{"reactant": "CCC(Cl)(CC)CC=O", "reactions_kcal_mol": [{"product": "C/C=C(\\CC)CC=O.Cl", "barrier": 54.4, "reaction_energy": 18.6, "error": 0.6, "type": "loss of hydrogen chloride"}, {"product": "C/C=C(\\Cl)CC.C=CO", "barrier": 64.2, "reaction_energy": 30.3, "error": 0.6}, {"product": "CCC(Cl)(/C=C/O)CC", "barrier": 67.7, "reaction_energy": 8.5, "error": 0.6, "type": "[1,3] hydrogen shift"}, {"product": "CC[C@]1(Cl)CC[C@@H](O)C1", "barrier": 79.9, "reaction_energy": -8.4, "error": 0.7}, {"product": "CCC(Cl)(CC)C1CO1", "barrier": 83.5, "reaction_energy": 21.4, "error": 2.1}, {"product": "CC[C@]1(Cl)C[C@@H](O)[C@H]1C", "barrier": 91.2, "reaction_energy": 10.0, "error": 0.7}]}